Loss of ammonia, calculated (gas phase, electronic energies; products apart; closed-shell steps only)

barrier, reaction energy in kJ/mol
C#CC(=C)C(C)C(N)N>>C#CC(=C)C(C)C=N.N  234 ± 3  58 ± 3
C=CC[SiH]1CCCCN1N>>C=CC[SiH]1CCCC=N1.N  315 ± 9  -43 ± 3
NCC(N)S>>N.NC1CS1  254 ± 2  48 ± 1
CC[C@@H](N)[C@@H](Cl)ON>>C/C=C/C(Cl)ON.N  320 ± 3  70 ± 2
NC(F)C1=CCC1=S>>F/C=C1\C=CC1=S.N  324 ± 3  106 ± 2
C[C@@H]1CCC(=N)[C@H]1NN>>CC1CCC(=N)C1=N.N  261 ± 3  -56 ± 3
C[C@@]1(C=O)CCNN[C@H]1N>>CC1(C=O)C=NNCC1.N  276 ± 3  21 ± 3
CCC1(C)CCN1N>>CCC1(C)CC=N1.N  309 ± 2  -35 ± 2
CCOC(C=O)N(C)N>>C=NC(C=O)OCC.N  318 ± 3  -29 ± 3
CN1NSCCC1(C)N>>C=C1CCSNN1C.N  330 ± 3  67 ± 3